Calculated barriers (gas phase, no zero-point energy; closed-shell steps only; ±9 kJ/mol)

# CC[C@@H]1C[C@H]2[C@@H]1C[C@@]2(C)Cl

| product | barrier (kJ/mol) | kind |
|---|---|---|
| CC[C@H]1C=C[C@@](C)(Cl)CC1 | 258 |  |